Computed reactions, easiest found (electronic energies, gas phase; reactants and products apart; closed-shell steps only; ±3 kJ/mol)

From BC1C(=C=O)OCCC1(C)C

| product | barrier (kJ/mol) | reaction energy (kJ/mol) | kind |
|---|---|---|---|
| BC(C(O)=C=O)C(C)(C)C=C | 323 | 57 |  |
| BC1=C(C)CCOC1=C=O.C | 367 | 35 | loss of methane |
| BC(C(=C=O)OCC)=C(C)C | 381 | 51 |  |

---

From N[N+]12CC3COC1[BH-]32

| product | barrier (kJ/mol) | reaction energy (kJ/mol) | kind |
|---|---|---|---|
| NN1CC2COCB21 | 106 | -47 |  |

---

From BNC(CC)C(=C)CON

| product | barrier (kJ/mol) | reaction energy (kJ/mol) | kind |
|---|---|---|---|
| C=C(C)C(CC)NBON | 252 | -179 |  |
| BN[C@@H](CC)[C@H]1CNOC1 | 377 | -60 |  |

---

From C[SiH](N)Cl.O=C=C(F)F

| product | barrier (kJ/mol) | reaction energy (kJ/mol) | kind |
|---|---|---|---|
| C[Si](N)(Cl)C(F)(F)C=O | 50 | -229 | addition |
| C[SiH](Cl)NC(=O)C(F)F | 98 | -280 | addition |